Calculated barriers (gas phase, no zero-point energy; relative to separate molecules; closed-shell steps only)

Reactions of CC1BS1.CO/C=C(\C)O

| product | barrier (kJ/mol) | kind |
|---|---|---|
| CO[C@@H](B1S[C@H]1C)[C@@H](C)O | 28 ± 3 | addition |
| COCC(C)(O)[S+]1[BH-]=C1C | 150 ± 3 | addition |

Reactions of C/C(SS)=C(/Cl)C#N

| product | barrier (kJ/mol) | kind |
|---|---|---|
| CC1S(=S)C1(Cl)C#N | 244 ± 9 |  |
| CC(=S)C(S)(Cl)C#N | 248 ± 9 | [1,3] shift of a group |
| CC1(C(Cl)C#N)SS1 | 263 ± 2 |  |
| C=C(SS)C(Cl)=C=N | 275 ± 2 | [1,5] hydrogen shift |
| CC1(C(Cl)=C=N)SS1 | 293 ± 2 |  |
| N=C1CC(SS)=C1Cl | 414 ± 3 |  |

Reactions of CN(S)CC(O)=C=N

| product | barrier (kJ/mol) | kind |
|---|---|---|
| CN([S-])CC(=[OH+])C=N | 147 ± 2 | [1,5] hydrogen shift |
| C=C(O)C#N.CNS | 178 ± 2 |  |
| CN(S)CC([O-])=C=[NH2+] | 180 ± 2 | [1,4] hydrogen shift |
| CN(S)CC1(O)C=N1 | 253 ± 2 |  |
| CN(S)CC(=O)C#N.[H][H] | 279 ± 3 | loss of hydrogen |
| CN(C)S.N=C=C=O | 433 ± 2 |  |

Reactions of CC[C@@](F)(NO)O[C@H](C)F

| product | barrier (kJ/mol) | kind |
|---|---|---|
| CC/C(=N/O)OC(C)F.F | 180 ± 3 | loss of hydrogen fluoride |
| CC/C(=N\O)OC(C)F.F | 181 ± 3 | loss of hydrogen fluoride |
| C/C=C(\NO)OC(C)F.F | 197 ± 3 | loss of hydrogen fluoride |
| CC(O)F.CC/C(F)=N\O | 251 ± 3 |  |
| CC(F)NO.CCC(=O)F | 305 ± 3 |  |
| C=CF.CCC(O)(F)NO | 340 ± 3 |  |